Computed reactions and barriers (gas phase, electronic energies; relative to separate molecules; machine-learned potential)

reactant: C1=[C:1]2CO[CH:2]2[NH:3]1.N=CC[CH:4]1C[O:5]1
product: N=CC[C@@H:4]1C[O:5][C@@H:2]2OC[C@@:1]21C=[NH:3]
bonds: broken C2–N3, C4–O5; formed C1–C4, C2–O5
barrier: 48.3 ± 2.2 kcal/mol
reaction energy: -97.6 ± 0.8 kcal/mol


reactant: C[C:1]1([OH:2])C(=[S:4])N=C(Cl)[S:3]1
product: C[C:1](/C(=N\C(Cl)=[S:3])[SH:4])=[O:2]
bonds: broken C1–S3, O2–H5; formed S4–H5
barrier: 26.4 ± 0.7 kcal/mol
reaction energy: 11.0 ± 0.6 kcal/mol

reactant: C[C:1]1(O)C(=[S:3])N=C(Cl)[S:2]1
product: C[C:1]1(O)/C(=N\C(Cl)=[S:2])[S:3]1
bonds: broken C1–S2; formed C1–S3
barrier: 27.2 ± 0.6 kcal/mol
reaction energy: 23.3 ± 0.6 kcal/mol

reactant: C[C:1]1([OH:2])C(=S)[N:4]=C(Cl)[S:3]1
product: C[C:1](C(=S)[NH:4]C(Cl)=[S:3])=[O:2]
bonds: broken C1–S3, O2–H5; formed N4–H5
barrier: 37.7 ± 0.6 kcal/mol
reaction energy: -1.8 ± 0.6 kcal/mol

reactant: O[C:2]1([CH3:1])C(=S)N=C(Cl)[S:3]1
product: O[CH:2]1C(=S)N=C(Cl)[S:3][CH2:1]1
bonds: broken C1–H4, C2–S3; formed C1–S3, C2–H4
barrier: 69.8 ± 0.7 kcal/mol
reaction energy: 1.5 ± 0.6 kcal/mol